Calculated relative energies of isomers, eV (electronic energies, gas phase; best shapes found; ±0.02 eV)

CCCCC(Br)[SiH2]SC  0.00
CCCCC([SiH3])(Br)SC  1.02
CCCC[C-]([SiH3])[S+](C)Br  1.86

C#CSC=C(C)C  0.00
C#CS/C(C)=C/C  0.02
C=[C-]/[S+]=C\C(=C)C  1.32
CC1(C)[C@H]2S[C][C@H]21  1.79

C=C1CC(CC)S1  0.00
C#CCC(S)CC  0.77
C#CC(CC)CS  0.80

COC1(F)CBCCO1  0.00
C=CBCC(O)(F)OC  0.46
CO/C(F)=C/BCCO  0.79
CO/C(F)=C\BCCO  0.88
COC1(F)C[BH2-]CC=[O+]1  1.06

N=C=CC1C=COC1  0.00
C/C(C#CN)=C\C=O  0.15
NC#CC1C=COC1  0.53
N=C=C1[C@@H]2COC[C@H]12  0.74
NC1=C2[C@@H]3[C@H]1OC[C@H]23  1.96

COC1(C)C=C(C)OC1  0.00
C/C=C1/OCC1(C)OC  0.95
CC#CC(C)(CO)OC  1.18
COC1(C)C/C1=C(/C)O  1.20